Loss of methanethiol, calculated barrier (gas phase, electronic energies; closed-shell steps only)

barrier in kJ/mol
CSCC(C)C(=N)O → C=C(C)C(=N)O.CS: 301 ± 3
CSC(C)S/C=C/Br → C=CS/C=C/Br.CS: 284 ± 9
C=C(CC(S)(OC)SC)SC → C=C(CC(=S)OC)SC.CS: 168 ± 3
CSC1CCCN1 → C1=CNCC1.CS: 204 ± 2
CCCC(S)(CS)P(C)O → CCCC(=S)P(C)O.CS: 304 ± 3
CS/C(O)=C1/CCCOP1C → CP1OCCCC1=C=O.CS: 173 ± 3